Calculated relative energies of isomers, kJ/mol (gas phase, electronic energies; best shapes found; from a machine-learned potential)

| isomer | energy |
|---|---|
| N=CC(F)=C=CF | 0 |
| FC1=C=C(F)NC1 | 24 ± 2 |
| FC(F)=C=C1CN1 | 98 ± 2 |
| FC#CC1(F)CN1 | 122 ± 2 |
| F/C=C1/N2CC12F | 124 ± 2 |
| F[C]/C(F)=C1/CN1 | 249 ± 2 |

| isomer | energy |
|---|---|
| CN(C)CC(C)(F)C#N | 0 |
| C=C(F)/C(=N/C)N(C)C | 78 ± 3 |
| CN=C=C(F)CN(C)C | 162 ± 3 |
| C=N[C]C(F)CN(C)C | 213 ± 3 |

| isomer | energy |
|---|---|
| C[C+](C)Br | 0 |
| CC1C[Br+]1 | 8 ± 1 |
| CC[CH+]Br | 53 ± 1 |

| isomer | energy |
|---|---|
| C[C@H]1CC(C)(C)[C@](C)(O)C1 | 0 |
| CC(=O)C(C)(C)CC(C)C | 16 ± 2 |
| C=C(O)C(C)(C)CC(C)C | 67 ± 2 |
| C=CCC(C)(O)C(C)(C)C | 77 ± 2 |

| isomer | energy |
|---|---|
| O=C1CO[SiH](F)NC/C1=N/S | 0 |
| O=C(CO)[C@]1(N=S)CN[Si@@H]1F | 240 ± 9 |
| O=C(C=[OH+])[C@]1(N[S-])CN[Si@@H]1F | 286 ± 9 |

| isomer | energy |
|---|---|
| C=C/C=C\C=P\N | 0 |
| C/C=C\C1=P(N)=C1 | 52 ± 2 |
| C/C=C\C#CPN | 62 ± 2 |
| NP/C=C1\C=CC1 | 76 ± 2 |
| C=CC=C=CPN | 77 ± 2 |